Loss of carbon monoxide, calculated (electronic energies, gas phase; products apart; closed-shell steps only; from a machine-learned potential)

(barrier, reaction energy; kcal/mol)
CC1N=C1[C]O>>CCC#N.[C-]#[O+]  14.3 ± 0.4  -97.9 ± 0.4
C=C(Cl)C(F)OC=O>>C=C(Cl)C(O)F.[C-]#[O+]  64.8 ± 0.6  5.9 ± 0.6
C[C@@]1(O)C(=O)[C@@H](Cl)[C@@H]1F>>CC(=O)C(F)CCl.[C-]#[O+]  69.8 ± 0.6  -13.3 ± 0.6
CC(C)CC(O)=C=O>>CC(C)CC=O.[C-]#[O+]  59.9 ± 0.3  -18.8 ± 0.3
C=CC(=O)C(=O)C=O>>C=CC(O)=C=O.[C-]#[O+]  46.1 ± 0.3  12.2 ± 0.3
CSCC1(NC=O)CN1CS>>CSCC1(N)CN1CS.[C-]#[O+]  85.8 ± 0.8  13.6 ± 0.8